Lowest calculated barriers found (gas phase, no zero-point energy; products apart; closed-shell steps only; from a machine-learned potential)

From C=C(N)C(=C=O)CC(O)O

| product | barrier (kJ/mol) | reaction energy (kJ/mol) |
|---|---|---|
| NC1=C(CC(O)O)C(=O)C1 | 84 ± 3 | -51 ± 3 |
| C[C@@]1(N)O[C@@H](O)CC1=C=O | 155 ± 3 | -37 ± 3 |
| CC(=N)C(=C=O)CC=O.O | 182 ± 3 | +21 ± 3 |
| C=C(N)C(=C=O)CC=O.O | 199 ± 3 | +50 ± 3 |
| C=C(N)C1=C(O)OC(O)C1 | 210 ± 3 | -50 ± 3 |
| C=C(N)[C@@H]1C[C@H](O)OC1=O | 212 ± 3 | -119 ± 3 |
| C=C(N)[C@@H]1C[C@@H](O)OC1=O | 216 ± 3 | -125 ± 3 |
| CC(=N)C(=C=O)CC(O)O | 248 ± 3 | -41 ± 3 |
| C=C1NC(=O)C1CC(O)O | 314 ± 3 | -48 ± 3 |

From CC1(C)CC1C=N

| product | barrier (kJ/mol) | reaction energy (kJ/mol) |
|---|---|---|
| C=C(C)C/C=C\N | 174 ± 2 | -13 ± 2 |
| C=C(C)C/C=C/N | 250 ± 2 | -8 ± 2 |
| CC(C)(C)C=C=N | 283 ± 9 | +2 ± 2 |
| CC(C)(C)C1C=N1 | 296 ± 9 | +75 ± 2 |
| C=C(C)C(C)C=N | 327 ± 2 | -18 ± 2 |
| C#N.CC1(C)CC1 | 419 ± 2 | +46 ± 2 |

From C=NC(C)(CCCF)OCBr

| product | barrier (kJ/mol) | reaction energy (kJ/mol) |
|---|---|---|
| C/N=C(\C)CCCF.O=CBr | 170 ± 3 | +9 ± 3 |
| C/N=C(/C)OCBr.C=CCF | 240 ± 3 | +81 ± 3 |
| [CH2-][NH+]1C(F)CCC1(C)OCBr | 276 ± 9 | +202 ± 3 |

From ON(Cl)CS

| product | barrier (kJ/mol) | reaction energy (kJ/mol) |
|---|---|---|
| Cl.O=NCS | 124 ± 2 | +2 ± 1 |
| C=[N+]([O-])Cl.S | 161 ± 2 | +84 ± 1 |
| Cl.O/N=C/S | 182 ± 8 | -65 ± 1 |

From C[C@@]1(S)C[C@@]1(F)CBr

| product | barrier (kJ/mol) | reaction energy (kJ/mol) |
|---|---|---|
| C=C(F)C(C)(S)CBr | 256 ± 9 | -45 ± 2 |
| CC(=S)C(C)(F)CBr | 256 ± 2 | -69 ± 2 |
| CC(S)(Br)C1(F)CC1 | 271 ± 3 | -1 ± 2 |
| CC1(S)C/C1=C/Br.F | 291 ± 2 | +85 ± 2 |
| CC1(S)C=C1CBr.F | 323 ± 2 | +135 ± 2 |
| CC1=CC1(F)CBr.S | 346 ± 2 | +139 ± 2 |

From C#C/C=C1\CN1

| product | barrier (kJ/mol) | reaction energy (kJ/mol) |
|---|---|---|
| N=C1C=C=CC1 | 208 ± 2 | +11 ± 9 |
| C#C[C@@H]1[C@H]2CN12 | 275 ± 2 | +38 ± 2 |
| C=C=CC1=CN1 | 288 ± 2 | +113 ± 2 |
| C=C=CC1=NC1 | 322 ± 2 | -27 ± 2 |